Calculated reaction energies (gas phase, no zero-point energy; reactants and products apart; closed-shell steps only; from a machine-learned potential)

Reactant: CC#CN1CNC1=S
Product: C=[NH+]/C([S-])=N/C#CC
Reaction energy: 12.2 ± 0.6 kcal/mol

Reactant: CC#CN1CNC1=S
Product: CC#CN1CN=C1S
Reaction energy: 14.8 ± 0.6 kcal/mol

Reactant: CC#CN1CNC1=S
Product: CC#C[N-]CNC#[S+]
Reaction energy: 42.3 ± 2.1 kcal/mol

Reactant: CC#CN1CNC1=S
Product: C=C=C1N2CNC12S
Reaction energy: 41.8 ± 0.6 kcal/mol

Reactant: CC[C@@]1(CCl)O[C@@H](N=O)S1
Product: CCC1(CCl)OC=[N+]([O-])S1
Reaction energy: -6.0 ± 0.7 kcal/mol

Reactant: CC[C@@]1(CCl)O[C@@H](N=O)S1
Product: CCC(=O)CCl.O=NC=S
Reaction energy: 12.4 ± 2.1 kcal/mol

Reactant: CC[C@@]1(CCl)O[C@@H](N=O)S1
Product: CCC1(CCl)OC=NOS1
Reaction energy: -15.0 ± 0.7 kcal/mol

Reactant: C=C(OCOC)N(C)OC
Product: C/N=C(\C)OCOC.C=O
Reaction energy: -33.3 ± 0.7 kcal/mol

Reactant: CS[C@@]1(C)N[C@@H]1F
Product: CS/C(C)=[NH+]/[CH-]F
Reaction energy: 26.0 ± 0.5 kcal/mol

Reactant: CS[C@@]1(C)N[C@@H]1F
Product: C=C(SC)C(N)F
Reaction energy: -15.1 ± 0.5 kcal/mol

Reactant: CS[C@@]1(C)N[C@@H]1F
Product: CSC1(C)C=N1.F
Reaction energy: 22.6 ± 0.5 kcal/mol

Reactant: CS[C@@]1(C)N[C@@H]1F
Product: CSC(F)C(C)=N
Reaction energy: -15.1 ± 0.5 kcal/mol

Reactant: CS[C@@]1(C)N[C@@H]1F
Product: CC1=NC1F.CS
Reaction energy: 24.5 ± 0.5 kcal/mol

Reactant: FC1C=CNO1
Product: N=C[C@@H]1O[C@@H]1F
Reaction energy: -11.2 ± 0.4 kcal/mol

Reactant: FC1C=CNO1
Product: N=CCC(=O)F
Reaction energy: -47.4 ± 0.4 kcal/mol

Reactant: FC1C=CNO1
Product: F.c1cnoc1
Reaction energy: -13.8 ± 0.4 kcal/mol

Reactant: FC1C=CNO1
Product: FC1C=CON1
Reaction energy: 1.3 ± 0.4 kcal/mol

Reactant: FC1C=CNO1
Product: N=CC(F)C=O
Reaction energy: -24.7 ± 0.5 kcal/mol

Reactant: FC1C=CNO1
Product: [O-]/[NH+]=C\C=C\F
Reaction energy: 10.6 ± 0.4 kcal/mol

Reactant: BrC12C=C1N2.BrC1CN=CS1
Product: BrC1=C[C@@H]([C@@]2(Br)CN=CS2)N1
Reaction energy: -71.7 ± 0.8 kcal/mol

Reactant: N[C@@]1(Cl)C(=O)C(F)=C[C@H]1O
Product: Cl.N=C1C(=O)C(F)=CC1O
Reaction energy: 17.1 ± 0.7 kcal/mol

Reactant: N[C@@]1(Cl)C(=O)C(F)=C[C@H]1O
Product: N/C(Cl)=C(O)/C(F)=C\C=O
Reaction energy: 13.7 ± 0.7 kcal/mol

Reactant: N[C@@]1(Cl)C(=O)C(F)=C[C@H]1O
Product: C=C(F)C(=O)C(N)(Cl)C=O
Reaction energy: 14.8 ± 0.7 kcal/mol

Reactant: N[C@@]1(Cl)C(=O)C(F)=C[C@H]1O
Product: N[C@@]1(Cl)C(=O)[C@H](F)[C@H]2O[C@H]21
Reaction energy: 17.3 ± 0.7 kcal/mol

Reactant: N[C@@]1(Cl)C(=O)C(F)=C[C@H]1O
Product: O=C1[C@]2(Cl)N[C@@]1(F)C[C@H]2O
Reaction energy: 22.1 ± 0.7 kcal/mol

Reactant: COC(P)C(=O)C(N)=O
Product: CO[C@@H](P)[C@@]1(O)OC1=N
Reaction energy: 42.6 ± 0.6 kcal/mol

Reactant: COC(P)C(=O)C(N)=O
Product: CO.NC(=O)C(=O)C=P
Reaction energy: 12.4 ± 0.7 kcal/mol

Reactant: COC(P)C(=O)C(N)=O
Product: COC(P)C(=O)C(=N)O
Reaction energy: 14.9 ± 0.6 kcal/mol

Reactant: COC(P)C(=O)C(N)=O
Product: COC1PC(=O)C1=O.N
Reaction energy: 34.8 ± 0.6 kcal/mol

Reactant: COC(P)C(=O)C(N)=O
Product: CO[C@@H]1PO[C@@H](N)C1=O
Reaction energy: 3.9 ± 0.6 kcal/mol

Reactant: COC(P)C(=O)C(N)=O
Product: CO[C@@H]1PO[C@H]1C(N)=O
Reaction energy: -1.9 ± 0.6 kcal/mol

Reactant: COC(P)C(=O)C(N)=O
Product: CO[C@@H]1PO[C@H](N)C1=O
Reaction energy: 3.4 ± 0.6 kcal/mol

Reactant: COC(P)C(=O)C(N)=O
Product: CO/C(P)=C(\O)C(N)=O
Reaction energy: 3.3 ± 0.6 kcal/mol